Calculated reactions (gas phase, no zero-point energy; relative to separate molecules; products apart, ions in contact)

C/N=C\[C:1](C)=[CH2:2].[ClH:3] → C/N=C\[C:1](C)([CH3:2])[Cl:3] (addition): broken Cl3–H4; formed C1–Cl3, C2–H4; barrier 35 ± 1 kcal/mol   energy change -17 ± 1 kcal/mol

C/N=C\[C:1](C)=[CH2:2].[ClH:3] → C/N=C\[CH:1](C)[CH2:2][Cl:3] (addition): broken Cl3–H4; formed C1–H4, C2–Cl3; barrier 44 ± 1 kcal/mol   energy change -16 ± 1 kcal/mol

---

N[C:3](C[N:2]=[CH2:1])=[O:4].[ClH:5] → N[C:3]1([Cl:5])C[NH:2][CH2:1][O:4]1 (two become one): broken Cl5–H6; formed C1–O4, N2–H6, C3–Cl5; barrier 9 ± 1 kcal/mol   energy change -3 ± 1 kcal/mol

O=[C:4]([CH2:3][N:2]=[CH2:1])[NH2:5].[ClH:6] → O=[C:4]=[NH:5].[CH3:1][NH+:2]=[CH2:3].[Cl-:6] (loss of chloride): broken C3–C4, N5–H7, Cl6–H8; formed C1–H7, N2–H8; barrier 59 ± 1 kcal/mol   energy change 1 ± 1 kcal/mol

---

C/N=C/[CH:1]=[O:2].[ClH:3] → C/N=C/[CH:1]([OH:2])[Cl:3] (addition): broken Cl3–H4; formed C1–Cl3, O2–H4; barrier 25 ± 1 kcal/mol   energy change -13 ± 1 kcal/mol

C/[N:2]=[CH:1]/C=O.[ClH:3] → C[N:2]([CH2:1]C=O)[Cl:3] (addition): broken Cl3–H4; formed C1–H4, N2–Cl3; barrier 66 ± 2 kcal/mol   energy change 14 ± 1 kcal/mol

---

[ClH:3].c1cc(C[N:2]=[CH2:1])ccn1 → c1cc(C[NH:2][CH2:1][Cl:3])ccn1 (addition): broken Cl3–H4; formed C1–Cl3, N2–H4; barrier 9 ± 1 kcal/mol   energy change -19 ± 1 kcal/mol

C=NC[c:1]1ccnc[cH:2]1.[ClH:3] → C=NC[C:1]1([Cl:3])C=CN=C[CH2:2]1 (addition): broken Cl3–H4; formed C1–Cl3, C2–H4; barrier 49 ± 1 kcal/mol   energy change 13 ± 1 kcal/mol

C=NCc1ccn[cH:1][cH:2]1.[ClH:3] → C=NCC1=CC=N[CH2:1][CH:2]1[Cl:3] (addition): broken Cl3–H4; formed C1–H4, C2–Cl3; barrier 57 ± 1 kcal/mol   energy change 12 ± 1 kcal/mol

C=NC[c:1]1ccnc[cH:2]1.[ClH:3] → C=NC[C@@H:1]1C=CN=C[C@H:2]1[Cl:3] (addition): broken Cl3–H4; formed C1–H4, C2–Cl3; barrier 58 ± 1 kcal/mol   energy change 15 ± 1 kcal/mol

---

CC(=O)CC[N:2]=[CH2:1].[ClH:3] → CC(=O)CC[NH:2][CH2:1][Cl:3] (addition): broken Cl3–H4; formed C1–Cl3, N2–H4; barrier 7 ± 1 kcal/mol   energy change -17 ± 1 kcal/mol

C=NC[CH2:1][C:2](C)=O.[ClH:3] → C=NC[CH3:1].C[C:2](=O)[Cl:3] (exchange): broken C1–C2, Cl3–H4; formed C1–H4, C2–Cl3; barrier 56 ± 1 kcal/mol   energy change 0 ± 1 kcal/mol

C=[N:1][CH2:2]CC(C)=O.[ClH:3] → C=[NH:1].CC(=O)C[CH2:2][Cl:3] (exchange): broken N1–C2, Cl3–H4; formed N1–H4, C2–Cl3; barrier 58 ± 1 kcal/mol   energy change 3 ± 1 kcal/mol

C=NCC[C:1](=O)[CH3:2].[ClH:3] → C=NCC[C:1](=O)[Cl:3].[CH4:2] (exchange): broken C1–C2, Cl3–H4; formed C1–Cl3, C2–H4; barrier 59 ± 1 kcal/mol   energy change -2 ± 1 kcal/mol

---

C/[CH:1]=[N:2]/C.[ClH:3] → C[CH:1]([NH:2]C)[Cl:3] (addition): broken Cl3–H4; formed C1–Cl3, N2–H4; barrier 5 ± 1 kcal/mol   energy change -17 ± 1 kcal/mol

C/N=[CH:1]/C.[ClH:2] → C/N=[C:1](/C)[Cl:2].[H:3][H:4] (exchange): broken C1–H3, Cl2–H4; formed C1–Cl2, H3–H4; barrier 58 ± 1 kcal/mol   energy change 11 ± 1 kcal/mol

C/C=[N:1]/[CH3:2].[ClH:3] → CC=[NH:1].[CH3:2][Cl:3] (exchange): broken N1–C2, Cl3–H4; formed N1–H4, C2–Cl3; barrier 62 ± 1 kcal/mol   energy change 2 ± 1 kcal/mol

C/N=[CH:1]/[CH3:2].[ClH:3] → C/N=[CH:1]\[Cl:3].[CH4:2] (exchange): broken C1–C2, Cl3–H4; formed C1–Cl3, C2–H4; barrier 73 ± 1 kcal/mol   energy change 2 ± 1 kcal/mol

---

N#C/[CH:1]=N/[CH3:2].[CH:3]#[N:4] → N#C[CH:1](N=[CH2:2])[CH:3]=[NH:4] (addition): broken C2–H5; formed C1–C3, H5–N4; barrier 36 ± 1 kcal/mol   energy change -7 ± 1 kcal/mol

N#C/[CH:1]=N/[CH3:2].[CH:3]#[N:4] → N#C[CH:1](N=[CH2:2])[N:4]=[CH2:3] (addition): broken C2–H5; formed C1–N4, H5–C3; barrier 42 ± 1 kcal/mol   energy change 1 ± 1 kcal/mol

C/N=[CH:1]/C#[N:2].[CH:3]#[N:4] → CN=[C:1]=C=[N:2][CH:3]=[NH:4] (addition): broken C1–H5; formed N2–C3, H5–N4; barrier 50 ± 1 kcal/mol   energy change 34 ± 1 kcal/mol

C/[N:1]=C/C#[N:2].N#[CH:3] → C[NH:1]C=C=[N:2][C:3]#N (addition): broken C3–H4; formed N1–H4, N2–C3; barrier 62 ± 1 kcal/mol   energy change 14 ± 1 kcal/mol

C/[N:1]=C/C#[N:2].[CH:3]#[N:4] → C[N:1]1C=C=[N:2][CH:3]=[N:4]1 ([4+2] cycloaddition): formed N1–N4, N2–C3; barrier 62 ± 1 kcal/mol   energy change 39 ± 1 kcal/mol

C/[N:1]=C/C#[N:2].N#[CH:3] → C[N:1](C=C=[NH:2])[C:3]#N (addition): broken C3–H4; formed N1–C3, N2–H4; barrier 71 ± 1 kcal/mol   energy change 11 ± 1 kcal/mol

---

C/[N:1]=C/c1occ[cH:2]1.[CH:3]#[N:4] → C[N:1]1C=C2OC=C[CH:2]2[N:4]=[CH:3]1 ([4+2] cycloaddition): formed N1–C3, C2–N4; barrier 32 ± 1 kcal/mol   energy change -4 ± 1 kcal/mol

[CH:3]#[N:4].c1coc(/[CH:1]=N/[CH3:2])c1 → c1coc([CH:1](N=[CH2:2])[CH:3]=[NH:4])c1 (addition): broken C2–H5; formed C1–C3, H5–N4; barrier 39 ± 1 kcal/mol   energy change -3 ± 1 kcal/mol

[CH:3]#[N:4].c1coc(/[CH:1]=N/[CH3:2])c1 → c1coc([CH:1](N=[CH2:2])[N:4]=[CH2:3])c1 (addition): broken C2–H5; formed C1–N4, H5–C3; barrier 43 ± 1 kcal/mol   energy change 4 ± 1 kcal/mol

C/N=C/[c:1]1cc[cH:2]o1.N#[CH:3] → C/N=C/[C@H:1]1C=C[C@H:2]([C:3]#N)O1 (addition): broken C3–H4; formed C1–H4, C2–C3; barrier 48 ± 1 kcal/mol   energy change -1 ± 1 kcal/mol